Calculated reactions and barriers (electronic energies, gas phase; products apart; from a machine-learned potential, ±0.03 eV)

reactant: C1=C([C:2]2([NH2:1])CCC[O:3]2)C1
product: C1=C([C:2](CCC[OH:3])=[NH:1])C1
bonds: broken N1–H4, C2–O3; formed O3–H4
barrier: 2.26 eV
reaction energy: 0.19 eV

reactant: N[C:1]1(C2=CC2)[CH2:2]CC[O:3]1
product: N/[C:1](C1=CC1)=[CH:2]/CC[OH:3]
bonds: broken C1–O3, C2–H4; formed O3–H4
barrier: 2.76 eV
reaction energy: 0.32 eV

reactant: N[C:1]1(C2=C[CH2:2]2)CCC[O:3]1
product: N[C:1](CCC[OH:3])=C1C=[CH:2]1
bonds: broken C1–O3, C2–H4; formed O3–H4
barrier: 2.93 eV
reaction energy: 0.79 eV

reactant: C1=C([C:2]2([NH2:1])OCC[CH2:3]2)C1
product: C1=C([C:2]2=[CH:3]CCO2)C1.[NH3:1]
bonds: broken N1–C2, C3–H4; formed N1–H4
barrier: 3.06 eV
reaction energy: 0.64 eV

reactant: NC1(C2=CC2)C[CH2:1][CH2:2][O:3]1
product: NC(C[CH:1]=[CH2:2])(C1=CC1)[OH:3]
bonds: broken C1–H4, C2–O3; formed O3–H4
barrier: 3.68 eV
reaction energy: 0.43 eV

reactant: C1=C([C:2]2([NH2:1])OCC[CH2:3]2)C1
product: C1=C([C:2](OCC[CH3:3])=[NH:1])C1
bonds: broken N1–H4, C2–C3; formed C3–H4
barrier: 4.18 eV
reaction energy: 0.10 eV

* * *

reactant: CC([NH2:1])[C:2](O)([OH:3])[F:4]
product: CC([NH2:1])[C:2](O)=[O:3].[FH:4]
bonds: broken N1–H5, C2–F4, O3–H6; formed N1–H6, F4–H5
barrier: 1.02 eV
reaction energy: 0.15 eV

reactant: CC(N)[C:1](F)([OH:2])[OH:3]
product: CC(N)[C:1](F)=[O:2].[OH2:3]
bonds: broken C1–O3, O2–H4; formed O3–H4
barrier: 2.08 eV
reaction energy: 0.45 eV

reactant: C[CH:1](N)[C:2](O)(F)[OH:3]
product: C/[C:1](N)=[C:2](\O)F.[OH2:3]
bonds: broken C1–H4, C2–O3; formed O3–H4
barrier: 3.77 eV
reaction energy: 1.37 eV